Computed reactions and their energies (gas phase, no zero-point energy; reactants and products apart; machine-learned potential, ±0.6 kcal/mol)

C[S:1][CH:2](PCCCN)[OH:3]>>C[SH:1].NCCCP[CH:2]=[O:3]
broken S1-C2, O3-H4; formed S1-H4
energy change 15 kcal/mol

CS[CH:1]([OH:2])[PH:3]CCCN>>CS[CH:1]=[O:2].NCCC[PH2:3]
broken C1-P3, O2-H4; formed P3-H4
energy change 7 kcal/mol

CS[CH:1]([OH:2])[PH:3]CCCN>>CS/[CH:1]=[P:3]\CCCN.[OH2:2]
broken C1-O2, P3-H4; formed O2-H4
energy change 7 kcal/mol

CS[CH:1]([OH:2])[PH:3]CCCN>>CS/[CH:1]=[P:3]/CCCN.[OH2:2]
broken C1-O2, P3-H4; formed O2-H4
energy change 10 kcal/mol

CSC(O)PC[CH2:1][CH2:2][NH2:3]>>CSC(O)PC[CH:1]=[CH2:2].[NH3:3]
broken C1-H4, C2-N3; formed N3-H4
energy change 15 kcal/mol

CSC(O)PC[CH2:1][CH2:2][NH2:3]>>CSC(O)PC[CH3:1].[CH2:2]=[NH:3]
broken C1-C2, N3-H4; formed C1-H4
energy change 21 kcal/mol

C#C/C(N=C(C)[CH3:2])=[CH:1]/F>>C#C/C(=N/C(C)=[CH2:2])[CH2:1]F
broken C2-H3; formed C1-H3
energy change 6 kcal/mol

C#C/C(N=[C:2](C)C)=[CH:1]/F>>C#CC1=N[C:2](C)(C)[CH:1]1F
formed C1-C2
energy change 4 kcal/mol

C1[N:1]=[C:2]1N1NS1.FC/[CH:3]=N/[CH:4]=S>>FC[C@H:3](N=[C:4]=S)[C@:2]1(N2NS2)C[NH:1]1
broken C4-H5; formed N1-H5, C2-C3
energy change -55 kcal/mol

FC/C=N/[CH:3]=[S:4].N1SN1C1=[N:2][CH2:1]1>>FC/C=N/[CH2:3][S:4][N:2]1C(N2NS2)=[CH:1]1
broken C1-H5; formed N2-S4, H5-C3
energy change 22 kcal/mol